Calculated start, saddle point and product (gas phase, electronic energies; ±0.7 kcal/mol)

CCNNSC(=O)C#N → CCNC(=O)C#N.N=S

16
reactant, positions in Å
C -2.033 0.914 1.233
C -0.671 0.914 0.571
N -0.016 -0.368 0.828
N 1.293 -0.359 0.279
S 1.901 -1.863 -0.154
C 1.676 -1.808 -1.901
O 2.001 -2.713 -2.621
C 1.039 -0.584 -2.423
N 0.524 0.339 -2.894
H -2.647 0.107 0.840
H -1.946 0.784 2.313
H -2.541 1.859 1.053
H -0.757 1.022 -0.509
H -0.071 1.756 0.939
H 0.035 -0.527 1.830
H 1.973 0.165 0.817

16
transition state, 39.8 kcal/mol above the reactant
C -1.902 0.012 0.969
C -0.648 0.696 0.460
N 0.453 -0.266 0.231
N 2.006 0.472 0.161
S 3.076 -0.796 -0.171
C 0.420 -0.940 -1.069
O 0.029 -2.060 -1.190
C 0.705 -0.039 -2.182
N 0.776 0.665 -3.098
H -2.259 -0.739 0.267
H -1.718 -0.471 1.928
H -2.687 0.752 1.110
H -0.813 1.217 -0.481
H -0.268 1.425 1.175
H 0.519 -1.002 0.938
H 2.071 0.711 1.153

16
product, -4.9 kcal/mol relative to the reactant
C -1.967 0.843 0.364
C -0.554 1.127 -0.114
N 0.309 -0.044 -0.047
N 2.277 -0.999 2.038
S 3.513 -1.065 1.075
C 0.502 -0.938 -1.027
O 1.225 -1.917 -0.976
C -0.261 -0.661 -2.267
N -0.848 -0.478 -3.245
H -2.435 0.081 -0.259
H -1.966 0.488 1.395
H -2.575 1.744 0.311
H -0.561 1.492 -1.140
H -0.088 1.897 0.497
H 0.809 -0.242 0.814
H 2.381 -1.693 2.784

Changing bonds at start, saddle and product (Å; atoms numbered as listed): N3–N4 1.42, 1.72, 3.02; S5–C6 1.76, 2.81, 3.67; N3–C6 3.52, 1.47, 1.34


CC[C@H](SN)[C@H](C)OS → C/C=C/C(C)OS.[NH3+][S-]

22
reactant, positions in Å
C -0.253 0.433 -2.484
C -0.443 -0.350 -1.193
C 0.347 0.237 -0.029
S 2.077 -0.391 0.079
N 2.320 -1.125 -1.444
C -0.283 -0.051 1.327
C -1.634 0.597 1.540
O 0.656 0.495 2.283
S 0.606 -0.162 3.793
H -0.825 -0.013 -3.298
H 0.793 0.450 -2.779
H -0.592 1.461 -2.360
H -1.501 -0.343 -0.932
H -0.157 -1.392 -1.339
H 0.404 1.323 -0.138
H 3.071 -0.670 -1.943
H 2.537 -2.104 -1.330
H -0.338 -1.132 1.481
H -2.387 0.184 0.873
H -1.969 0.421 2.562
H -1.565 1.672 1.374
H -0.319 0.643 4.344

22
transition state, 44.6 kcal/mol above the reactant
C -0.391 0.559 -2.501
C -0.343 -0.184 -1.185
C 0.231 0.399 -0.061
S 2.404 -0.674 0.147
N 1.919 -1.552 -1.272
C -0.272 0.102 1.319
C -1.605 0.782 1.579
O 0.707 0.613 2.246
S 0.709 -0.099 3.728
H -0.430 -0.121 -3.354
H 0.498 1.183 -2.616
H -1.260 1.217 -2.572
H -1.122 -0.924 -1.012
H 0.816 -1.109 -1.431
H 0.697 1.372 -0.161
H 2.497 -1.358 -2.080
H 1.872 -2.552 -1.118
H -0.360 -0.978 1.464
H -2.361 0.402 0.894
H -1.937 0.590 2.599
H -1.509 1.857 1.434
H -0.218 0.662 4.337

22
product, 29.7 kcal/mol relative to the reactant
C -0.130 1.036 -2.482
C -0.532 0.627 -1.098
C 0.280 0.691 -0.041
S 2.674 -1.927 0.010
N 1.448 -2.066 -1.328
C -0.075 0.320 1.366
C -1.517 -0.068 1.600
O 0.257 1.503 2.138
S 0.572 1.230 3.733
H -0.317 0.244 -3.210
H 0.926 1.303 -2.522
H -0.710 1.900 -2.809
H -1.555 0.292 -0.968
H 0.770 -1.306 -1.248
H 1.302 1.032 -0.164
H 1.905 -2.011 -2.231
H 0.962 -2.954 -1.266
H 0.593 -0.485 1.685
H -1.773 -0.961 1.031
H -1.668 -0.296 2.653
H -2.187 0.741 1.314
H -0.677 1.337 4.220

Changing bonds at start, saddle and product (Å; atoms numbered as listed): C2–H14 1.09, 1.50, 2.34; C3–S4 1.84, 2.43, 3.55; N5–H14 2.49, 1.20, 1.02


C=CC(=S)C1=C(C)CC1=O → C=C/C(S)=C1/C(=C)CC1=O ([1,5] hydrogen shift)

18
reactant, positions in Å
C -1.087 3.117 1.303
C -0.815 1.811 1.215
C -0.421 1.143 -0.036
S -0.445 1.857 -1.515
C 0.002 -0.239 0.120
C 0.501 -1.194 -0.719
C 0.820 -1.234 -2.161
C 0.630 -2.274 0.342
C 0.064 -1.181 1.279
O -0.206 -1.142 2.447
H -1.367 3.559 2.246
H -1.025 3.754 0.431
H -0.859 1.177 2.092
H 1.351 -0.331 -2.461
H -0.107 -1.242 -2.737
H 1.401 -2.118 -2.414
H -0.009 -3.148 0.210
H 1.648 -2.593 0.572

18
transition state, 27.6 kcal/mol above the reactant
C -0.813 3.069 1.177
C -0.676 1.738 1.178
C -0.457 0.936 -0.026
S -0.054 1.633 -1.523
C -0.389 -0.449 0.119
C 0.253 -1.354 -0.757
C 0.573 -1.187 -2.100
C 0.683 -2.296 0.359
C -0.093 -1.326 1.292
O -0.308 -1.303 2.471
H -0.970 3.606 2.100
H -0.771 3.635 0.258
H -0.750 1.175 2.101
H 0.688 0.222 -1.980
H -0.225 -0.914 -2.783
H 1.331 -1.831 -2.531
H 0.301 -3.315 0.300
H 1.754 -2.313 0.559

18
product, 3.6 kcal/mol relative to the reactant
C -1.131 3.000 1.197
C -0.806 1.701 1.169
C -0.331 0.992 -0.012
S -0.295 1.879 -1.521
C 0.050 -0.305 0.090
C 0.528 -1.386 -0.787
C 0.648 -1.586 -2.103
C 0.769 -2.321 0.398
C 0.200 -1.198 1.282
O -0.031 -1.102 2.458
H -1.491 3.454 2.108
H -1.041 3.635 0.327
H -0.890 1.093 2.061
H 0.518 1.028 -2.152
H 0.373 -0.843 -2.836
H 1.001 -2.537 -2.477
H 0.192 -3.244 0.408
H 1.817 -2.536 0.607

Bond lengths, start to saddle to product (Å; atoms in order): C7–H14 1.09, 1.42, 2.62; S4–H14 2.98, 1.66, 1.34